[R]C(O)(O)CNC(C)=O (loss of water): computed barriers for 5 substituents R (gas phase, electronic energies; products apart; lowest routes found; machine-learned potential, ±3 kJ/mol)

R = fluoro: CC(=O)NCC(O)(O)F → CC(=O)NCC(=O)F.O

barrier, reaction energy (kJ/mol)
- methylthio  163  9
- fluoro  179  45
- formyl  194  65
- phenyl  204  34
- H  209  55